Easiest reactions found, calculated (electronic energies, gas phase; relative to separate molecules; closed-shell steps only; ±0.03 eV)

C=COC.FCC(F)F
* COC(F)CCC(F)F, activation energy 3.16 eV, energy change -1.52 eV
* CO[C@@H](F)C[C@@H](F)CF, activation energy 3.33 eV, energy change -1.15 eV
* CO[C@@H](F)C[C@H](F)CF, activation energy 3.42 eV, energy change -1.14 eV
* COC(C)C(F)(F)CF, activation energy 3.55 eV, energy change -1.06 eV  (addition)
* COCCC(F)(F)CF, activation energy 4.15 eV, energy change -1.07 eV  (addition)
* COCCC(F)C(F)F, activation energy 4.23 eV, energy change -1.05 eV  (addition)